Computed reactions, easiest found (electronic energies, gas phase; products apart; closed-shell steps only; machine-learned potential)

Start: CCSCO
- C=O.CCS: barrier 220 ± 1 kJ/mol, energy change +80 ± 1 kJ/mol  (loss of formaldehyde)
- CC=S.CO: barrier 286 ± 1 kJ/mol, energy change +101 ± 2 kJ/mol  (loss of methanol)
- C=C.OCS: barrier 299 ± 2 kJ/mol, energy change +108 ± 2 kJ/mol  (loss of ethylene)
- C=S.CCO: barrier 314 ± 1 kJ/mol, energy change +114 ± 1 kJ/mol  (loss of ethanol)

* * *

Start: CS/C(O)=C\CN
- CS.NCC=C=O: barrier 193 ± 2 kJ/mol, energy change +65 ± 2 kJ/mol  (loss of methanethiol)
- C.N/C=C/C(O)=S: barrier 256 ± 2 kJ/mol, energy change -41 ± 2 kJ/mol  (loss of methane)
- C=C(O)SC.C=N: barrier 427 ± 2 kJ/mol, energy change +94 ± 2 kJ/mol

* * *

Start: C=C(C)C(C)(S)C(=O)O
- C=C(C)C1(C)SC1(O)O: barrier 159 ± 3 kJ/mol, energy change +91 ± 3 kJ/mol
- CC(C)=C(C)S.O=C=O: barrier 172 ± 3 kJ/mol, energy change -41 ± 3 kJ/mol  (loss of carbon dioxide)
- C[C@@H]1COC(=O)[C@]1(C)S: barrier 315 ± 3 kJ/mol, energy change -43 ± 3 kJ/mol
- C=C(C)C(C)S.O=C=O: barrier 328 ± 3 kJ/mol, energy change -33 ± 3 kJ/mol  (loss of carbon dioxide)

* * *

Start: CCO[C@@H]1S[C@H]1CF
- CCO/C=C(\S)CF: barrier 238 ± 9 kJ/mol, energy change +6 ± 2 kJ/mol
- CCO/C(S)=C/CF: barrier 248 ± 9 kJ/mol, energy change +4 ± 2 kJ/mol
- CCOC(S)/C=C/F: barrier 293 ± 3 kJ/mol, energy change +16 ± 2 kJ/mol
- C=C.O[C@@H]1S[C@H]1CF: barrier 296 ± 2 kJ/mol, energy change +83 ± 2 kJ/mol  (loss of ethylene)
- C=C1SC1OCC.F: barrier 323 ± 2 kJ/mol, energy change +77 ± 2 kJ/mol  (loss of hydrogen fluoride)